Isomers by computed energy, kcal/mol (electronic energies, gas phase; best shapes found; ±0.7 kcal/mol)

C=C1C[C@@H]2N[C@@H](C)[C@@H](Cl)N12 < C#CC[C@@H]1N[C@@H](C)[C@@H](Cl)N1 < C=C=N[C@H](Cl)[C@H](C)NC=C
0.0, 6.5, 13.5

C=C/C(CC)=C(/F)CC < CCC1=CCC1(F)CC < CC=C=CCC(F)CC
0.0, 6.3, 14.0

COC(C)(C)C(C)C=C=N < COC(C)(C)C=C=C(C)N < COC(C)(C)C(C)C#CN
0.0, 6.8, 10.6

C[C@H]1[C@H](C)CC(O)(O)C[C@@H]1C < C/C=C(\C)CC(O)(O)CCC < CC[C@@H]1C(O)(O)C[C@@]1(C)CC
0.0, 19.9, 23.6